Calculated barriers (electronic energies, gas phase; closed-shell steps only)

reactant: CC(F)(S)C=C=C=S
product: C[C@@]1(F)S[C@H]1C=C=S
barrier: 27.2 ± 2.1 kcal/mol

reactant: CC(F)(S)C=C=C=S
product: C[C@@]1(F)S[C@H]1C#CS
barrier: 38.5 ± 0.6 kcal/mol

reactant: CC(F)(S)C=C=C=S
product: CC(=S)C=C=C=S.F
barrier: 44.4 ± 0.6 kcal/mol

reactant: CC(F)(S)C=C=C=S
product: C#CC=S.CC(F)=S
barrier: 48.6 ± 0.6 kcal/mol

reactant: CC(F)(S)C=C=C=S
product: C/C(F)=C\C#CSS
barrier: 48.9 ± 0.6 kcal/mol

reactant: CC(F)(S)C=C=C=S
product: C=C(S)C=C=C=S.F
barrier: 57.2 ± 0.6 kcal/mol

reactant: CC(F)(S)C=C=C=S
product: CC1(F)C=C=C(S)S1
barrier: 58.2 ± 0.7 kcal/mol

reactant: CC(F)(S)C=C=C=S
product: C/C(S)=C\C(F)=C=S
barrier: 60.7 ± 2.1 kcal/mol

reactant: NOC(F)(Cl)C1(Br)CC1
product: NO/C(F)=C(/Br)CCCl
barrier: 60.1 ± 0.6 kcal/mol

reactant: NOC(F)(Cl)C1(Br)CC1
product: NO[C@@]1(F)CC[C@@]1(Cl)Br
barrier: 63.8 ± 0.6 kcal/mol

reactant: NOC(F)(Cl)C1(Br)CC1
product: C=C(Br)C(O)(F)Cl.C=N
barrier: 72.2 ± 2.1 kcal/mol

reactant: NOC(F)(Cl)C1(Br)CC1
product: Br.NOC(F)(Cl)C1=CC1
barrier: 76.8 ± 2.1 kcal/mol

reactant: C[C@@H](Cl)[C@]1(N)C[C@@H](Cl)C1
product: C[C@@H](Cl)[C@]1(N)C=CC1.Cl
barrier: 64.9 ± 0.6 kcal/mol

reactant: C[C@@H](Cl)[C@]1(N)C[C@@H](Cl)C1
product: C[C@@H](Cl)[C@@]1(N)C=CC1.Cl
barrier: 65.0 ± 0.6 kcal/mol

reactant: C[C@@H](Cl)[C@]1(N)C[C@@H](Cl)C1
product: C[C-](Cl)[C@]1([NH3+])C[C@@H](Cl)C1
barrier: 68.8 ± 0.6 kcal/mol

reactant: C[C@@H](Cl)[C@]1(N)C[C@@H](Cl)C1
product: C[C@@H](Cl)C1=C[C@H](Cl)C1.N
barrier: 72.4 ± 0.6 kcal/mol

reactant: C[C@@H](Cl)[C@]1(N)C[C@@H](Cl)C1
product: C[C@@H](Cl)C1=C[C@@H](Cl)C1.N
barrier: 72.8 ± 0.6 kcal/mol

reactant: C[C@@H](Cl)[C@]1(N)C[C@@H](Cl)C1
product: C[C@@H](Cl)CC(=N)[C@@H](C)Cl
barrier: 90.7 ± 0.6 kcal/mol

reactant: C/C=C/OC(=N)ON
product: CCC=O.N#CON
barrier: 53.1 ± 0.6 kcal/mol

reactant: C/C=C/OC(=N)ON
product: C/C=C/OC#N.NO
barrier: 73.0 ± 0.6 kcal/mol

reactant: C/C=C/OC(=N)ON
product: C#CC.N=C(O)ON
barrier: 84.7 ± 0.6 kcal/mol

reactant: CC(CCN)C(=O)Cl
product: CC1CCNC1=O.Cl
barrier: 9.2 ± 0.6 kcal/mol

reactant: CC(CCN)C(=O)Cl
product: C[C@@H]1CCN[C@@]1(O)Cl
barrier: 32.3 ± 0.6 kcal/mol

reactant: CC(CCN)C(=O)Cl
product: C[C@@H]1CCN[C@]1(O)Cl
barrier: 34.4 ± 0.6 kcal/mol

reactant: CC(CCN)C(=O)Cl
product: CC(=C=O)CCN.Cl
barrier: 42.0 ± 0.6 kcal/mol

reactant: CC(CCN)C(=O)Cl
product: C[C@@H](CC=N)[C@H](O)Cl
barrier: 49.0 ± 0.6 kcal/mol

reactant: CC(CCN)C(=O)Cl
product: C=CC(C)C(=O)Cl.N
barrier: 67.1 ± 0.6 kcal/mol

reactant: CC(CCN)C(=O)Cl
product: CC(Cl)CCN.[C-]#[O+]
barrier: 75.8 ± 0.6 kcal/mol

reactant: CC(CCN)C(=O)Cl
product: C=CCCN.O[C]Cl
barrier: 88.2 ± 0.6 kcal/mol

reactant: CCCC(=C=O)C(C)(C)O
product: CC(C)=O.CCCC#CO
barrier: 47.1 ± 0.4 kcal/mol

reactant: CCCC(=C=O)C(C)(C)O
product: CC(C)=O.CCCC=C=O
barrier: 60.0 ± 0.4 kcal/mol

reactant: CCCC(=C=O)C(C)(C)O
product: CC(C)(O)C1CCCC1=O
barrier: 67.3 ± 0.4 kcal/mol

reactant: CCCC(=C=O)C(C)(C)O
product: CCCC1(C=O)OC1(C)C
barrier: 69.0 ± 2.0 kcal/mol

reactant: CCCC(=C=O)C(C)(C)O
product: C=C(C)C(=C=O)CCC.O
barrier: 71.6 ± 0.4 kcal/mol

reactant: CCCC(=C=O)C(C)(C)O
product: CC(C)(O)C1=C(O)CCC1
barrier: 74.0 ± 0.4 kcal/mol

reactant: CCCC(=C=O)C(C)(C)O
product: C.CCCC(=C=O)C(C)=O
barrier: 83.5 ± 0.5 kcal/mol